Calculated reactions, lowest barriers found (electronic energies, gas phase; products apart; from a machine-learned potential)

reaction, barrier, reaction energy (eV)
O=C(Cl)CC1CC1 -> Cl.O=C=CC1CC1 | 2.07 ± 0.02 | 1.25 ± 0.02
O=C(Cl)CC1CC1 -> C/C=C/CC(=O)Cl | 3.06 ± 0.09 | -0.32 ± 0.02
O=C(Cl)CC1CC1 -> Cl.O=C1C[C@@H]2C[C@H]12 | 3.13 ± 0.02 | 1.15 ± 0.02
O=C(Cl)CC1CC1 -> C=C(C)CC(=O)Cl | 3.15 ± 0.09 | -0.35 ± 0.02
O=C(Cl)CC1CC1 -> O/C(Cl)=C/C1CC1 | 3.28 ± 0.02 | 0.87 ± 0.02
O=C(Cl)CC1CC1 -> Cl.O=C1CC12CC2 | 3.43 ± 0.02 | 2.30 ± 0.02
O=C(Cl)CC1CC1 -> CC/C=C\C(=O)Cl | 3.47 ± 0.09 | -0.31 ± 0.02
O=C(Cl)CC1CC1 -> O/C(Cl)=C\C1CC1 | 3.48 ± 0.02 | 0.80 ± 0.02
O=C(Cl)CC1CC1 -> C1=CC1.C=C(O)Cl | 3.63 ± 0.02 | 3.08 ± 0.02
O=C(Cl)CC1CC1 -> O=CC[C@@H]1C[C@@H]1Cl | 4.19 ± 0.02 | 0.60 ± 0.02
O=C(Cl)CC1CC1 -> O[C@@]1(Cl)C[C@@H]2C[C@@H]21 | 4.32 ± 0.02 | 0.90 ± 0.02
C[C@@H]1[C@](N)(F)[C@]1(O)N=O -> C=CC(N)(F)/C(O)=[NH+]/[O-] | 1.39 ± 0.03 | -0.95 ± 0.03
C[C@@H]1[C@](N)(F)[C@]1(O)N=O -> C/C=C(/N)C(O)(F)N=O | 1.89 ± 0.09 | -0.58 ± 0.03
C[C@@H]1[C@](N)(F)[C@]1(O)N=O -> C=CC(N)(F)/C(O)=N/O | 1.92 ± 0.03 | -1.38 ± 0.03
C[C@@H]1[C@](N)(F)[C@]1(O)N=O -> C[C@@H]1C(=N)[C@]1(O)N=O.F | 2.47 ± 0.03 | 0.98 ± 0.03